Loss of carbon monoxide, calculated barrier and reaction energy (gas phase, electronic energies; products apart; closed-shell steps only)

(barrier, reaction energy; kcal/mol)
CCP(CC)OC=O | CCP(O)CC.[C-]#[O+] | 64.3 ± 0.6 | +7.5 ± 0.6
C[Si](C)(C)N1C(=O)CC(=O)NC1=O | C[Si](C)(C)N1CC(=O)NC1=O.[C-]#[O+] | 111.8 ± 0.9 | +15.2 ± 0.9
O=C=NC(=O)N=O | N#CON=O.[C-]#[O+] | 52.5 ± 2.1 | +32.6 ± 0.5
O=C(O)CN1C=CCC1 | OCN1C=CCC1.[C-]#[O+] | 76.0 ± 0.6 | +20.4 ± 0.6
CCB(C)C(=O)O | CCB(C)O.[C-]#[O+] | 14.4 ± 0.5 | -22.2 ± 0.5
O=C(F)C1CCC1 | FC1CCC1.[C-]#[O+] | 95.0 ± 0.5 | +17.7 ± 0.5